Calculated relative energies of isomers, kcal/mol (gas phase, electronic energies; best shapes found; from a machine-learned potential, ±0.6 kcal/mol)

N/N=C(/[SiH3])N/N=C(/F)Cl < N=N[C@]1([SiH3])NN[C@@]1(F)Cl < N=[NH+]C(F)(Cl)/C([SiH3])=N\[NH-] < [NH-]/N=C1/N[NH+]([SiH3])C1(F)Cl
0.0, 18.9, 45.0, 58.4

BC(C)/C(N)=C/C=N < BC(C)C(N)=C=CN < BC(C)C([NH-])=C=C[NH3+] < BC(C)C([NH3+])=C=C[NH-]
0.0, 23.8, 64.5, 64.8